Lowest calculated barriers found (gas phase, electronic energies; products apart; from a machine-learned potential, ±2 kJ/mol)

CC(C)/C(F)=C\C=O
* CC(C)=C(F)/C=C\O, barrier 132 kJ/mol, energy change +17 kJ/mol
* CC(C)C1(F)C=CO1, barrier 185 kJ/mol, energy change +91 kJ/mol
* C[C@H]1C[C@]1(F)/C=C\O, barrier 251 kJ/mol, energy change +75 kJ/mol
* CC(C)C(F)=C=CO, barrier 299 kJ/mol, energy change +107 kJ/mol
* C/C=C(F)/C=C\OC, barrier 312 kJ/mol, energy change +89 kJ/mol
* CC(C)=C=CC=O.F, barrier 323 kJ/mol, energy change +95 kJ/mol